Computed reactions, easiest found (electronic energies, gas phase; products apart; closed-shell steps only; machine-learned potential)

reaction, barrier, reaction energy (kJ/mol)
CC/C(O)=C\N>>C/C=C(\O)C=N.[H][H]  268 ± 2  +116 ± 2
CC/C(O)=C\N>>CCC(O)C=N  284 ± 2  -20 ± 2
CC/C(O)=C\N>>CCC#CN.O  328 ± 2  +117 ± 2
CC/C(O)=C\N>>CC=C=CN.O  346 ± 2  +109 ± 2
C/C=C(/C)O>>C=CC(C)=O.[H][H]  262 ± 1  +110 ± 1
C/C=C(/C)O>>CCC(C)=O  263 ± 1  -44 ± 1
C/C=C(/C)O>>C=C=CC.O  351 ± 1  +128 ± 1
C/C=C(/C)O>>C=CC(=C)O.[H][H]  375 ± 1  +151 ± 1
C/C=C(/C)O>>C.CC=C=O  381 ± 1  +69 ± 1
C/C=C(/C)O>>CC#CC.O  447 ± 1  +111 ± 1